Lowest calculated barriers found (gas phase, no zero-point energy; products apart; closed-shell steps only)

CC(=O)Cc1nccc(Cl)n1
  CC(=O)/C=C1\N=CC=C(Cl)N1   ΔE 0.83 ± 0.03 eV, Ea = 2.93 ± 0.03 eV  (hydrogen shift)
  C=C(O)Cc1nccc(Cl)n1   ΔE 0.37 ± 0.03 eV, Ea = 3.00 ± 0.03 eV  ([1,3] hydrogen shift)
  C.O=C=Cc1nccc(Cl)n1   ΔE 0.86 ± 0.03 eV, Ea = 3.88 ± 0.03 eV  (loss of methane)
  CC(=O)C=C=N/C=C\C(=N)Cl   ΔE 2.11 ± 0.03 eV, Ea = 4.23 ± 0.03 eV
  C=C1CC2=NCC(O1)C(Cl)=N2   ΔE 2.94 ± 0.03 eV, Ea = 4.86 ± 0.04 eV


OCc1ccnc(-c2ccc(Cl)cc2)n1
  C=O.Clc1ccc(-c2ncccn2)cc1   ΔE 1.02 ± 0.05 eV, Ea = 4.71 ± 0.05 eV  (loss of formaldehyde)


NC(=O)c1ncccn1
  N=C(O)c1ncccn1   ΔE 0.50 ± 0.03 eV, Ea = 2.08 ± 0.03 eV  ([1,3] hydrogen shift)
  N=C=O.[c-]1nccc[nH+]1   ΔE 2.88 ± 0.03 eV, Ea = 2.71 ± 0.03 eV  (loss of isocyanic acid)


CC(C)(C)c1ccnc([N+](=O)[O-])n1
  CC(C)(C)c1ccnc(ON=O)n1   ΔE -0.33 ± 0.04 eV, Ea = 2.19 ± 0.04 eV  ([1,2] shift of a group)


C=CCc1nccc(C)n1
  CC1=N[C@@]23C[C@H]2C[C@@H]1C=N3   ΔE 2.42 ± 0.03 eV, Ea = 2.55 ± 0.03 eV
  C=C/C=C1/N=CC=C(C)N1   ΔE 0.73 ± 0.03 eV, Ea = 3.03 ± 0.03 eV  (hydrogen shift)
  C=C1CC12N=CCC(C)=N2   ΔE 2.06 ± 0.03 eV, Ea = 3.71 ± 0.03 eV
  C=CCC1(C)C=CN=C=N1   ΔE 2.78 ± 0.03 eV, Ea = 3.97 ± 0.03 eV  ([3,3] sigmatropic shift)


C=C(C)c1ccncn1
  CC1=C2C=CN=CN2C1   ΔE 1.66 ± 0.03 eV, Ea = 2.59 ± 0.03 eV  (ring closure (ring of 4))


CN(C)c1nccc([N+](=O)[O-])n1
  CN(C)c1nccc(ON=O)n1   ΔE -0.25 ± 0.04 eV, Ea = 2.29 ± 0.04 eV  ([1,2] shift of a group)
  CN(C)C1=NC2=[N+]([O-])OC2C=N1   ΔE 2.31 ± 0.04 eV, Ea = 3.05 ± 0.04 eV  (ring closure (ring of 4))
  C/N=c1\nccc([N+](=O)[O-])n1C   ΔE 1.03 ± 0.04 eV, Ea = 3.49 ± 0.04 eV  (shift of a group)
  CN(C)c1nccc(=[N+]=O)n1[O-]   ΔE 1.92 ± 0.09 eV, Ea = 3.83 ± 0.09 eV  ([1,3] shift of a group)
  CN(C)C1=NC(=[N+]([O-])[O-])CC#[N+]1   ΔE 2.84 ± 0.04 eV, Ea = 4.04 ± 0.04 eV  ([1,2] hydrogen shift)


CCc1ccnc([Si](C)(C)C)n1
  CCC1=NC2(C[Si]2(C)C)N=CC1   ΔE 1.91 ± 0.04 eV, Ea = 3.39 ± 0.04 eV


CC(=O)Oc1ccnc(-c2ccco2)n1
  CC(=O)OC1C=C=NC(c2ccco2)=N1   ΔE 2.89 ± 0.05 eV, Ea = 4.27 ± 0.05 eV  ([3,3] sigmatropic shift)


Cc1ccnc([N+](=O)[O-])n1
  Cc1ccnc(ON=O)n1   ΔE -0.32 ± 0.03 eV, Ea = 2.17 ± 0.03 eV  ([1,2] shift of a group)
  CC1(ON=O)C=CN=C=N1   ΔE 2.37 ± 0.03 eV, Ea = 3.81 ± 0.03 eV  ([2,3] sigmatropic shift)
  CC1=CC(ON=O)N=C=N1   ΔE 2.31 ± 0.03 eV, Ea = 3.85 ± 0.03 eV  ([2,5] sigmatropic shift)
  C=C1C=CN=C([N+](=O)O)[N-]1   ΔE 2.07 ± 0.09 eV, Ea = 4.34 ± 0.03 eV  (hydrogen shift)


CC(=O)Cc1ncccn1
  C/C(O)=C\c1ncccn1   ΔE 0.29 ± 0.03 eV, Ea = 2.62 ± 0.03 eV  ([1,3] hydrogen shift)
  C=C(O)Cc1ncccn1   ΔE 0.37 ± 0.03 eV, Ea = 3.02 ± 0.03 eV  ([1,3] hydrogen shift)
  C=C=O.Cc1ncccn1   ΔE 1.15 ± 0.03 eV, Ea = 3.87 ± 0.03 eV  (loss of ketene)
  C.O=C=Cc1ncccn1   ΔE 0.88 ± 0.03 eV, Ea = 3.91 ± 0.03 eV  (loss of methane)


N#Cc1nccc(CO)n1
  N#CC1=NC=CC2(CO2)N1   ΔE 1.39 ± 0.03 eV, Ea = 2.32 ± 0.04 eV
  N#CC1=NC=C/C(=C\O)N1   ΔE 0.87 ± 0.03 eV, Ea = 3.23 ± 0.03 eV  ([1,3] hydrogen shift)
  N#CC1=NC2(CC=N1)CO2   ΔE 1.77 ± 0.03 eV, Ea = 3.61 ± 0.03 eV
  C=O.N#Cc1ncccn1   ΔE 1.00 ± 0.03 eV, Ea = 4.79 ± 0.03 eV  (loss of formaldehyde)
  C=O.N#CC1N=C=CC=N1   ΔE 4.07 ± 0.03 eV, Ea = 5.23 ± 0.03 eV  (loss of formaldehyde)